Computed reactions, easiest found (electronic energies, gas phase; reactants and products apart; closed-shell steps only; from a machine-learned potential)

**CNC(C)(CO)ON**

| product | barrier (kJ/mol) | reaction energy (kJ/mol) |
|---|---|---|
| CCC(O)(NC)ON | 363 ± 2 | -48 ± 2 |
| C=O.CNC(C)ON | 418 ± 2 | +81 ± 2 |

**C=CO.CC#Cc1ccccn1**

| product | barrier (kJ/mol) | reaction energy (kJ/mol) |
|---|---|---|
| CC#CC1=C[C@H]2C=CN1[C@@H](O)C2 | 179 ± 4 | +52 ± 4 |
| C=C(O)C(C)=C=C1CC=CC=N1 | 270 ± 4 | +10 ± 4 |

**CC(=O)Oc1ccccn1.c1ccoc1**

| product | barrier (kJ/mol) | reaction energy (kJ/mol) |
|---|---|---|
| CC(=O)OC1=N[C@H]2C=C[C@@H]1[C@@H]1OC=C[C@@H]12 | 144 ± 4 | +26 ± 4 |
| CC(=O)O[C@]12C=C[C@H](C=N1)[C@H]1OC=C[C@H]12 | 156 ± 4 | +35 ± 4 |
| CC(=O)O[C@]12C=C[C@H](C=N1)[C@@H]1OC=C[C@@H]12 | 156 ± 4 | +34 ± 4 |
| CC(=O)O[C@]12N=CC=C[C@H]1[C@H]1C=C[C@@H]2O1 | 165 ± 4 | +66 ± 4 |
| CC(=O)OC1=NC(c2ccoc2)C=CC1 | 240 ± 5 | +19 ± 4 |
| CC(=O)O[C@H]1C=C[C@H](c2ccco2)C=N1 | 242 ± 5 | +34 ± 4 |